Isomers by computed energy, eV (gas phase, electronic energies; best shapes found; machine-learned potential)

CC1(S)CO[SiH2]C1=S  0.00
CC1(C([SiH3])=S)COS1  2.69 ± 0.02
CC1(C(=[SiH2])S)COS1  3.51 ± 0.02

---

C=C1NCS/C1=C\C  0.00
C=NC(=C)/C(S)=C/C  0.69 ± 0.02
C=[NH+]C1=C([S-])C(C)C1  1.18 ± 0.02

---

O=C1CC(C=S)=CO1  0.00
O=C1CC2=CSC2O1  0.89 ± 0.02
OC1=CC2=CSC2O1  1.99 ± 0.02

---

N=C(Br)C(=O)CC=O  0.00
O=C(Br)C1=NOCC1  0.88 ± 0.02
O=C1CCON=C1Br  1.36 ± 0.02
OC1=CCON=C1Br  1.71 ± 0.02
C=CC(=O)/C(Br)=N\O  1.82 ± 0.02
O[C@]12C[C@H]1ON=C2Br  2.16 ± 0.02
C=CC(=O)C(Br)N=O  2.40 ± 0.03

---

COC(=S)S  0.00
COC1SS1  0.61 ± 0.02
COC=S=S  0.82 ± 0.02
C=[O+]C([S-])S  3.12 ± 0.09

---

CC/C(C)=N\C(C)=S  0.00
C/C=C(C)/N=C(/C)S  0.23 ± 0.02
CC(=S)N1[C@@H](C)[C@H]1C  0.63 ± 0.02
C=C(S)N/C(C)=C/C  0.66 ± 0.02